Easiest reactions found, calculated (electronic energies, gas phase; relative to separate molecules; products apart, ions in contact; closed-shell steps only)

product, reaction energy, barrier (kcal/mol)

c1csc(-c2cnn[nH]2)c1
c1csc(-c2cn[nH]n2)c1	-5.0 ± 0.7	48.5 ± 0.7
C1=NN=NC1c1cccs1	27.9 ± 0.7	57.6 ± 0.7
C1=CS/C(=C2\C=NN=N2)C1	32.6 ± 0.7	62.3 ± 0.7

C=CC(=C)OC.[N-]=[N+]=NC(=O)C[N+](=O)[O-]
C=CC1(OC)CN(C(=O)C[N+](=O)[O-])N=N1	-20.4 ± 1.1	24.9 ± 1.1
C=CC1(OC)CON(CC(=O)N=[N+]=[N-])O1	-3.7 ± 1.1	33.7 ± 1.1

N=NN(Cl)C(=O)OSCl
N#N.O/C(=N/Cl)OSCl	-53.4 ± 0.6	7.9 ± 0.6
N#N.O/C(=N\Cl)OSCl	-56.6 ± 0.6	17.6 ± 0.6
O=C(N/N=N/Cl)OSCl	-12.7 ± 0.6	32.9 ± 0.6
O=C(/N=N/NCl)OSCl	0.3 ± 0.6	33.7 ± 0.6

CC(O)C/C=C/O
CC(O)CCC=O	-9.1 ± 0.3	62.5 ± 0.3
C[C@H]1CC[C@@H](O)O1	-16.1 ± 0.3	66.0 ± 0.3
C=CCO.C=CO	28.9 ± 0.3	68.0 ± 0.3
C=CC/C=C/O.O	16.0 ± 0.3	71.7 ± 0.3
C[C@H]1C[C@H](CO)O1	8.5 ± 0.3	76.7 ± 0.3

CNC#CC(C)(CNO)SC
CNC#CC(C)(C=N)SC.O	-25.6 ± 0.8	61.1 ± 0.8
C#CNC.CS/C(C)=C/NO	23.9 ± 0.8	93.2 ± 0.8

C=C=CSC(=N)CC
C=CC=S.CCC#N	-8.1 ± 0.6	32.0 ± 0.6
C#CCNC(=S)CC	-4.5 ± 0.6	36.4 ± 0.6

CN(C)C(=O)F.NC1=C=CN=C1
C=[N+](C)C(=O)F.NC1=C=C[N-]C1	10.7 ± 2.2	33.0 ± 2.2

C=C[C@](C)(CC)[C@H]1[BH2-][NH2+]1
C=CC(C)(CC)CBN	-37.9 ± 0.6	45.6 ± 0.7
C=C[C@](C)(CC)[C@H]1BN1.[H][H]	31.8 ± 0.6	51.9 ± 0.6
CCC1(C)CC[NH+]2[BH2-]C21	-16.4 ± 0.6	83.2 ± 0.7
C=CC(C)(CN)CBC	0.0 ± 0.6	84.8 ± 0.6